Lowest calculated barriers found (gas phase, electronic energies; relative to separate molecules; machine-learned potential)

{"reactant": "O=C1[C@H]2P[C@@H]12.O=C=C=C=O", "reactions_kcal_mol": [{"product": "O=C=C1C(=O)OC2=CPC12", "barrier": 18.0, "reaction_energy": -39.2, "error": 0.7}, {"product": "O=C=C(C=O)P1[C@@H]2C(=O)[C@@H]21", "barrier": 48.2, "reaction_energy": -18.1, "error": 0.7, "type": "addition"}, {"product": "O=C=C=COP1[C@@H]2C(=O)[C@@H]21", "barrier": 53.0, "reaction_energy": -2.4, "error": 0.7, "type": "addition"}, {"product": "O=C1C#CO[C@]2(O1)[C@@H]1P[C@@H]12", "barrier": 56.5, "reaction_energy": 54.4, "error": 0.8, "type": "[4+2] cycloaddition"}]}

{"reactant": "S=NCCS", "reactions_kcal_mol": [{"product": "C1CSSN1", "barrier": 26.6, "reaction_energy": -32.5, "error": 2.0}, {"product": "[S-]NCC=[SH+]", "barrier": 45.4, "reaction_energy": 19.1, "error": 2.0, "type": "[1,3] hydrogen shift"}, {"product": "SC/C=N/S", "barrier": 51.7, "reaction_energy": -17.5, "error": 2.0, "type": "[1,3] hydrogen shift"}]}